Isomers by computed energy, kcal/mol (gas phase, no zero-point energy; best shapes found; from a machine-learned potential)

C=C1S[C@H]2NN=C[Si@]1(Cl)O2 < CC(=S)[Si]1(Cl)C=NN=CO1 < C=C(S)[Si]1(Cl)C=NN=CO1 < [C-]#[N+]/N=C\[Si](O)(Cl)C(C)=S < CC1=[S+][C@H]2[N-]N=C[Si@]1(Cl)O2 < C=C([S-])[Si]1(Cl)C=[N+]=NCO1
0.0, 6.6 ± 0.7, 6.7 ± 0.7, 23.0 ± 0.7, 31.4 ± 0.8, 51.3 ± 2.1

CC(=[OH+])Cl < C=C([OH2+])Cl < ClC1C[OH+]1
0.0, 32.1 ± 0.3, 36.5 ± 0.3

CC(O)=C=NCS < CC#CN(S)CO < CC1[C]N(O)CS1 < CC#CN(O)CS < CC#C[NH+](O)C[S-]
0.0, 17.0 ± 0.5, 28.1 ± 0.5, 41.1 ± 0.5, 65.7 ± 0.5

C#CC(C)=[OH+] < CC#CC=[OH+] < C=C1[O+]=C1C < C#CC(=C)[OH2+] < C#CC1C[OH+]1
0.0, 0.5 ± 0.2, 24.0 ± 0.2, 27.3 ± 0.2, 33.9 ± 0.2